[1,3] hydrogen shift: 15 computed examples (electronic energies, gas phase; closed-shell steps only)

(barrier; kJ/mol)
CS(=O)(=O)N1C(=O)CC(=O)NC1=O | C=S(=O)(O)N1C(=O)CC(=O)NC1=O | 287 ± 4
O=C1CC(=O)N(C2CC2)C(=O)N1 | O=C1CC(O)=NC(=O)N1C1CC1 | 199 ± 4
CP(C)(=O)CC(O)CC(=O)O | CP(C)(O)=CC(O)CC(=O)O | 265 ± 3
N/C(O)=C\C(CO)CBr | [NH3+]/C([O-])=C\C(CO)CBr | 166 ± 3
COC(SC)C(C)=O | CO/C(SC)=C(\C)O | 278 ± 2
CC(ON)P(C#N)CCl | CC(O[NH3+])=P(=C=[N-])CCl | 248 ± 3
C/C(O)=C\C1(C)CO1 | CC(=O)CC1(C)CO1 | 240 ± 1
CC[C@@H](N)[C@H](C)C(C)=N | CCC(N)/C(C)=C(/C)N | 311 ± 3
C=CC([O-])(C=C)NC(C)=O | C=CC(O)(C=C)/N=C(/C)[O-] | 87 ± 3
C=CC([O-])(C=C)c1cccs1 | C=[C-]C(O)(C=C)c1cccs1 | 162 ± 3
O=C1CC(=O)N(Cl)C(=O)N1 | O=c1cc(O)[nH]c(=O)n1Cl | 272 ± 3
NC(=O)C1=CC1O | N=C(O)C1=CC1O | 197 ± 2
CON1C(=O)CC(=O)NC1=O | CON1C(=O)CC(=O)N=C1O | 206 ± 3
C=CN1C(=O)CC(=O)NC1=O | C=CN1C(=O)CC(O)=NC1=O | 199 ± 3
CC(=O)NN1C=CCC1 | C/C(O)=N\N1C=CCC1 | 171 ± 3